Partners for C=C(C)S: lowest computed barriers found (gas phase, electronic energies; reactants and products apart; closed-shell steps only; from a machine-learned potential)

| partner | products | barrier (kcal/mol) | reaction energy (kcal/mol) |
|---|---|---|---|
| ozone | CC1(S)COOO1 | 2.5 ± 0.9 | -55.4 ± 0.8 |
| hydrogen bromide | CC(C)(S)Br | 19.2 ± 0.4 | -19.8 ± 0.4 |
| nitric acid | CC(C)(S)O[N+](=O)[O-] | 20.3 ± 0.6 | -16.3 ± 0.6 |
| isoprene | C=C(C)C(C)CC(C)=S | 21.9 ± 0.6 | -24.1 ± 0.6 |
| formic acid | CC(=S)CC(O)O | 25.8 ± 0.5 | -6.2 ± 0.5 |
| pyridine | C[C@@]1(S)C[C@H]2C=C[C@@H]1C=N2 | 32.1 ± 0.7 | -3.3 ± 0.7 |
| dimethylamine | C=C(C)N(C)C.S | 40.4 ± 0.5 | -3.4 ± 0.5 |
| hydrazine | C=C(C)NN.S | 40.6 ± 0.4 | -3.0 ± 0.4 |
| ammonia | CC(C)(N)S | 55.9 ± 0.4 | -17.7 ± 0.3 |